Computed reactant, transition state and product (gas phase, no zero-point energy; ±0.5 kcal/mol)

S[C@H]1C[C@H](Br)CN1 → [S-][C@H]1C[C@H](Br)C[NH2+]1 ([1,3] hydrogen shift)

Reactant (Å):
S -1.780 0.583 1.730
C -0.826 0.681 0.181
C 0.673 0.783 0.568
C 1.334 -0.324 -0.242
Br 1.867 0.353 -2.003
C 0.199 -1.326 -0.407
N -0.991 -0.517 -0.641
H -2.972 0.413 1.149
H -1.162 1.553 -0.373
H 1.092 1.766 0.374
H 0.808 0.558 1.628
H 2.243 -0.722 0.196
H 0.082 -1.861 0.539
H 0.352 -2.049 -1.204
H -1.004 -0.237 -1.614

Transition state (Å), 28 kcal/mol above it:
S -1.980 0.799 1.585
C -0.750 0.934 0.255
C 0.730 0.801 0.636
C 1.251 -0.338 -0.227
Br 1.690 0.302 -2.027
C 0.054 -1.267 -0.309
N -1.096 -0.361 -0.468
H -2.011 -0.415 0.436
H -0.927 1.773 -0.413
H 1.282 1.726 0.494
H 0.802 0.503 1.683
H 2.155 -0.813 0.139
H -0.057 -1.774 0.652
H 0.099 -1.999 -1.109
H -1.328 -0.212 -1.446

Product (Å), at 18 kcal/mol:
S -1.830 0.760 1.795
C -0.800 0.939 0.374
C 0.723 0.842 0.617
C 1.221 -0.355 -0.181
Br 1.673 0.161 -2.023
C 0.017 -1.270 -0.225
N -1.076 -0.320 -0.534
H -1.992 -0.642 -0.216
H -1.056 1.786 -0.263
H 1.240 1.760 0.353
H 0.872 0.642 1.678
H 2.113 -0.829 0.210
H -0.186 -1.654 0.775
H 0.069 -2.072 -0.954
H -1.075 -0.092 -1.528

Changing bonds at start, saddle and product (Å; atoms numbered as listed): S1–H8 1.34, 1.67, 2.46; N7–H8 2.83, 1.29, 1.02